Calculated relative energies of isomers, kcal/mol (gas phase, electronic energies; best shapes found; machine-learned potential, ±0.5 kcal/mol)

| isomer | energy |
|---|---|
| CNCNC(C)[SiH2]F | 0.0 |
| CC(F)NCN(C)[SiH3] | 25.1 |
| CNCNC(C)(F)[SiH3] | 41.1 |

---

| isomer | energy |
|---|---|
| CC1CC(C)(C)S1 | 0.0 |
| C=C(C)CC(C)S | 4.8 |
| C=CCC(C)(C)S | 6.3 |